Isomers, calculated energies in kcal/mol (gas phase, no zero-point energy; best shapes found; machine-learned potential, ±0.6 kcal/mol)

CC1(O)CC(=O)CS1 < C/C(O)=C/C(=O)CS < CC(=O)CC(=O)CS < CC(=O)/C=C(/O)CS < CC(=O)CC1(O)CS1 < CC(=O)C/C(O)=C\S < C=C(O)CC(=O)CS < C=C1CC(O)(CS)O1
0.0, 4.1, 7.4, 12.2, 13.7, 15.2, 18.0, 29.2

O=C(Cc1ccncc1)Cc1cccs1 < O/C(=C/c1ccncc1)Cc1cccs1 < O=C(Cc1cccs1)[C@@H]1[C@H]2C=CN=C[C@H]21
0.0, 9.0, 31.6

C=C/C(C=C=O)=N\C < C=CC1=CC(=O)N1C < C=NC(=O)C=C=CC < CN1C(=O)C2CC=C21
0.0, 4.0, 4.9, 34.0

C=C=C(C)C(=N)CO < C=C1NC(CO)=C1C < CC1=NC(CO)=C1C
0.0, 9.1, 27.1